[3,3] sigmatropic shift: 10 computed examples (gas phase, no zero-point energy; closed-shell steps only; from a machine-learned potential)

barrier in kcal/mol
- C=C/C=C(\C)OOC=C → C=CC(CC=O)C(C)=O: 6 ± 1
- C=C(C)OC(OC)C(C)=O → CO/C=C(\C)OCC(C)=O: 40 ± 1
- C=C=NOC(=C)C(=O)O → C=C=C(O)OC(=C)N=O: 75 ± 1
- C/C=C1/CC1OC(=O)F → CC(OC(=O)F)C1=CC1: 48 ± 1
- C=C(C)C(C)SC#N → C/C=C(/C)CN=C=S: 26 ± 1
- C=NOC(C)(N=C)C(=S)C=S → C/C(=N\CCN=O)C(=S)C=S: 43 ± 1
- C#CC(C)(OC)N(C)C=S → C/N=C/SC=C=C(C)OC: 35 ± 1
- C=C=C1COC1=S → C=C1SC(=O)C1=C: 42 ± 2
- C#CC(=S)[C@@]1(C)C=NC[C@H]1F → CC1=CN(C=C=C=S)CC1F: 46 ± 1
- COC1(C#N)CCC=CO1 → COC1=C=NC(C=O)CC1: 57 ± 1